Hydrogen shift, carried by another molecule: 6 computed examples (electronic energies, gas phase; relative to the pair in contact; machine-learned potential)

(barrier; kcal/mol)
- N=C=NC[SiH3].[Cl-] → N#CNC[SiH3].[Cl-]: 19.9 ± 0.4
- CC#CCN=C=N.[Cl-] → CC#CCNC#N.[Cl-]: 20.0 ± 0.6
- CN=C=N.[Cl-] → CNC#N.[Cl-]: 22.8 ± 0.4
- O=C1C=C(CF)C(=O)N1.[Br-] → O=C1N=C(O)C=C1CF.[Br-]: 24.9 ± 0.7
- COCC1=CC(=O)NC1=O.[Br-] → COCC1=CC(O)=NC1=O.[Br-]: 26.3 ± 0.8
- NC1=CC(=O)NC1=O.[Br-] → N=C1CC(=O)NC1=O.[Br-]: 36.4 ± 0.6